Lowest calculated barriers found (gas phase, electronic energies; reactants and products apart; closed-shell steps only)

{"reactant": "C=N/C(=N/[SiH2]C)C(=C)Br", "reactions_kj_mol": [{"product": "C=NC(/N=[SiH]/C)=C(/C)Br", "barrier": 134, "reaction_energy": 57, "error": 3, "type": "[1,5] hydrogen shift"}, {"product": "C#[N+]/C([N-][SiH2]C)=C(\\C)Br", "barrier": 235, "reaction_energy": 224, "error": 9, "type": "[1,5] hydrogen shift"}, {"product": "C=NC1=C(Br)C[SiH](C)N1", "barrier": 303, "reaction_energy": -106, "error": 3}]}

{"reactant": "CO[C@@H](N)[C@H](C)CF", "reactions_kj_mol": [{"product": "CC(C=N)CF.CO", "barrier": 240, "reaction_energy": 71, "error": 2, "type": "loss of methanol"}, {"product": "C=C(C)C(N)OC.F", "barrier": 273, "reaction_energy": 48, "error": 2, "type": "loss of hydrogen fluoride"}, {"product": "CO/C=C(/C)CF.N", "barrier": 322, "reaction_energy": 78, "error": 2, "type": "loss of ammonia"}, {"product": "CC(C=O)CF.CN", "barrier": 333, "reaction_energy": 47, "error": 2, "type": "loss of methylamine"}, {"product": "C.C/C=C\\F.NC=O", "barrier": 402, "reaction_energy": 40, "error": 2}, {"product": "CCCF.COC=N", "barrier": 435, "reaction_energy": 46, "error": 2}]}

{"reactant": "CC#CN1CN1.CCOc1onnc1Br", "reactions_kj_mol": [{"product": "CCO[C@@]12NCN=C=C(C)[C@]1(Br)N=NO2", "barrier": 138, "reaction_energy": -239, "error": 9}, {"product": "C=C=C(N1CN1)N1NOC(OCC)=C1Br", "barrier": 233, "reaction_energy": 96, "error": 5, "type": "addition"}]}